Calculated barriers (gas phase, electronic energies; closed-shell steps only)

Reactions of C=C(C(C)CC)N(C)C=O
→ CC[C@H](C)C1=N[C@H](C)OC1: activation energy 337 ± 3 kJ/mol
→ C=C(NC)C(C)CC.[C-]#[O+]: activation energy 343 ± 3 kJ/mol
→ C=NC(=C)C(C)CC.C=O: activation energy 378 ± 3 kJ/mol
→ CC/C(=N\C=O)C(C)CC: activation energy 382 ± 3 kJ/mol
→ C=CC(C)CC.CN=C=O: activation energy 431 ± 3 kJ/mol

Reactions of C=N[C@H](Cl)[C@@H](CC)ON
→ CC[C@H]1ONCN[C@@H]1Cl: activation energy 204 ± 3 kJ/mol
→ CCC=O.NC/N=C/Cl: activation energy 221 ± 9 kJ/mol
→ C=N/C(Cl)=C/CC.NO: activation energy 314 ± 3 kJ/mol

Reactions of COC(C)=C1CC(O)(S)C1
→ COC(C)=C1CC(=S)C1.O: activation energy 181 ± 3 kJ/mol
→ C=C(CC(O)=S)C(C)OC: activation energy 213 ± 3 kJ/mol
→ CO/C(C)=C(/C)CC(O)=S: activation energy 279 ± 3 kJ/mol